Isomers, calculated energies in kcal/mol (electronic energies, gas phase; best shapes found; ±0.6 kcal/mol)

| isomer | energy |
|---|---|
| C=C(C)[C@H](Cl)[C@H](C)C(F)=S | 0 |
| C=C([C@H](C)C(F)=S)[C@H](C)Cl | 1 |
| C/C(C(F)=S)=C(/Cl)C(C)C | 2 |
| C=C[C@@](C)(Cl)[C@H](C)C(F)=S | 3 |
| C[C@H]1C[C@]1(Cl)[C@H](C)C(F)=S | 8 |
| C[C@H]1[C@@]2(Cl)C[C@@H]2C[C@@]1(F)S | 53 |

| isomer | energy |
|---|---|
| C=CB(C=C)CO | 0 |
| C=CBCOC=C | 13 |
| C=CB1COC1C | 13 |

| isomer | energy |
|---|---|
| CCCOC(=O)CN | 0 |
| NCC1OCCCO1 | 17 |
| NC1COCCCO1 | 24 |
| NCCOCCC=O | 27 |
| C=CCOC(O)CN | 30 |
| N/C=C\OCCCO | 33 |
| N/C=C/OCCCO | 36 |
| [NH3+]C[C-]1OCCCO1 | 90 |

| isomer | energy |
|---|---|
| CC1(C)CNCNC1 | 0 |
| CCC1(C)CNCN1 | 3 |
| C=NCC(C)(N)CC | 11 |
| C=NC(C)(CC)CN | 12 |
| CC/C(C)=N\CNC | 14 |

| isomer | energy |
|---|---|
| C=C/C=N/CCc1ccco1 | 0 |
| C=C/C=N/C/C=C1/CC=CO1 | 17 |
| C=CCN1CC1c1ccco1 | 21 |
| C1=CC2CCCN3CC3=C2O1 | 28 |

| isomer | energy |
|---|---|
| C/C(Cl)=N/c1ccc(Cl)cc1 | 0 |
| Clc1ccc(N2CC2Cl)cc1 | 25 |
| C=C(Cl)/N=C1/C=CC(Cl)=CC1 | 35 |
| ClC1CN=C2C=CC1(Cl)C=C2 | 73 |